Lowest calculated barriers found (gas phase, electronic energies; products apart; machine-learned potential)

reaction, barrier, reaction energy (eV)
C=C=C=CCC(O)CC -> C=C=CC=C.CCC=O | 1.95 ± 0.02 | 0.21 ± 0.02
C=C=C=CCC(O)CC -> C#CC=C.C=C(O)CC | 2.10 ± 0.02 | 0.55 ± 0.02
C=C=C=CCC(O)CC -> CC#C/C=C/C(O)CC | 2.76 ± 0.02 | -0.51 ± 0.02
C=C=C=CCC(O)CC -> C=C=C[C@@H]1C[C@@H](CC)O1 | 2.81 ± 0.02 | 0.02 ± 0.02
C=C=C=CCC(O)CC -> C=C=C=C/C=C/CC.O | 2.85 ± 0.02 | 0.38 ± 0.02
C=C=C=CCC(O)CC -> C=C=C=CC.CCC=O | 3.82 ± 0.02 | 0.58 ± 0.02
C=C=C=CCC(O)CC -> C=C=C=CCC=O.CC | 3.92 ± 0.02 | 0.66 ± 0.02
CC1C=CC2=C1C2 -> CC1=C2CC2=CC1 | 1.35 ± 0.01 | 0.08 ± 0.01
CC1C=CC2=C1C2 -> CC1=CC=C2CC12 | 1.37 ± 0.01 | -0.95 ± 0.01
CC1C=CC2=C1C2 -> CC12C=CC=C1C2 | 1.96 ± 0.01 | -0.87 ± 0.01
CC1C=CC2=C1C2 -> CC1C=C2CC2=C1 | 2.13 ± 0.01 | 0.18 ± 0.01
CC(Br)=C=C(C)C#CBr -> Br.C=C(C#CC)C#CBr | 1.84 ± 0.03 | 0.83 ± 0.03
CC(Br)=C=C(C)C#CBr -> CC#CC(C)=C=C(Br)Br | 1.85 ± 0.03 | -0.16 ± 0.03
CC(Br)=C=C(C)C#CBr -> C=C(Br)C1=C(C)C/1=C\Br | 2.10 ± 0.03 | -0.12 ± 0.03
CC(Br)=C=C(C)C#CBr -> Br.C=C=C=C(C)C#CBr | 2.24 ± 0.09 | 1.19 ± 0.03
CC(Br)=C=C(C)C#CBr -> C=C(Br)/C=C(/C)C#CBr | 2.89 ± 0.03 | -0.54 ± 0.03
CC(Br)=C=C(C)C#CBr -> C=C(C#CBr)/C=C(/C)Br | 2.90 ± 0.03 | -0.49 ± 0.03